Calculated relative energies of isomers, kcal/mol (electronic energies, gas phase; best shapes found; ±0.5 kcal/mol)

| isomer | energy |
|---|---|
| N=C1OC1C#CN | 0.0 |
| NC#C/C=C1\NO1 | 37.3 |
| NC#C[C@@H]1[C@H]2ON12 | 52.0 |